Isomers by computed energy, kcal/mol (gas phase, electronic energies; best shapes found)

| isomer | energy |
|---|---|
| CC(Cl)C(=S)N(C)BO | 0.0 |
| C/C(Cl)=C(\S)N(C)BO | 11.1 ± 0.6 |
| C/C(Cl)=C(\[S-])[NH+](C)BO | 30.1 ± 0.6 |
| CC(Cl)=C=[N+](C)[BH-](O)S | 45.3 ± 0.6 |

| isomer | energy |
|---|---|
| C/N=C(\C)[C@@](C)(O)[C@H](N)O | 0.0 |
| C/C(=C(\C)N(C)O)C(N)O | 47.4 ± 0.7 |
| C[C@@H]([C@H](N)O)[C@@]1(C)ON1C | 47.9 ± 0.7 |

| isomer | energy |
|---|---|
| S=C1CC=C1S | 0.0 |
| S=C1CCC1=S | 0.5 ± 0.4 |
| C=CC(S)=C=S | 1.6 ± 0.4 |
| S=C1[C@@H]2C[C@]12S | 19.7 ± 0.5 |
| SC1=CC=C1S | 40.8 ± 0.4 |

| isomer | energy |
|---|---|
| CCC/C=C/O[P+](O)(O)[O][Al-]([Cl])([Cl])[Cl] | 0.0 |
| O[P+](O)(OCC1CCC1)[O][Al-]([Cl])([Cl])[Cl] | 2.9 ± 1.0 |
| O=P([OH2+])(OCC1CCC1)[O][Al-]([Cl])([Cl])[Cl] | 32.5 ± 1.0 |

| isomer | energy |
|---|---|
| C=C1CCC1(C)C(C)=O | 0.0 |
| C#CC(C)(CC)C(C)=O | 9.4 ± 0.4 |
| C[C@]1(O)CC2=CC[C@]21C | 43.0 ± 0.4 |

| isomer | energy |
|---|---|
| C=C(N)[C@@]12CC[C@@](C)(NO1)S2 | 0.0 |
| C=C(N)C1(ON)CC=C(C)S1 | 9.3 ± 0.8 |
| CC(=S)C1CC(N)=C(ON)C1 | 11.3 ± 0.8 |
| C=C(N)/C(=C\CC(C)=S)ON | 27.0 ± 0.8 |
| C=C(N)C(/C=C\C(C)=S)ON | 28.7 ± 0.8 |

| isomer | energy |
|---|---|
| O=C=C1CSCC=N1 | 0.0 |
| CS/C=C\N=C=C=O | 37.8 ± 0.6 |
| CSC1C=NC#CO1 | 95.6 ± 0.6 |

| isomer | energy |
|---|---|
| COC(=O)C(C)(C)C(N)=O | 0.0 |
| COC(=O)/C(C)=C(\N)OC | 27.3 ± 0.7 |
| COC(=N)/C(C)=C(\O)OC | 37.5 ± 0.7 |

| isomer | energy |
|---|---|
| C[C@@H](N)[C@@H](O)C(=O)O | 0.0 |
| CC(N)C(O)=C(O)O | 22.5 ± 0.6 |
| C[C@H]1NC(O)(O)[C@@H]1O | 24.0 ± 0.6 |
| C[C@@H](N)[C@H]1OC1(O)O | 30.7 ± 0.6 |

| isomer | energy |
|---|---|
| C/C=N\C1(C=N)CO1 | 0.0 |
| C/C=N\C1=CNOC1 | 20.5 ± 0.6 |
| C[C@@H]1N=C2CON[C@@H]21 | 39.2 ± 0.6 |